[1,3] shift of a group: 10 computed examples (gas phase, no zero-point energy; closed-shell steps only; machine-learned potential)

(barrier, reaction energy; kJ/mol)
- CC1BSCO1 → C=[S+][BH-]1OC1C: 241 ± 2, 141 ± 2
- ClC1(C#CBr)CN1 → ClC(Br)=C=C1CN1: 235 ± 2, 18 ± 2
- O=C=C1N(O)C=NOC1(F)F → O=C(F)C1=C(F)ON=CN1O: 157 ± 3, -59 ± 3
- CSC1=NCC(N)C1 → CN1CC(N)CC1=S: 268 ± 2, -31 ± 2
- CC(C#CN)CCl → CC=C=C(N)CCl: 326 ± 9, -18 ± 2
- COP1BC[SiH](C)OC1=O → CO/P=C1\OBC[SiH](C)O1: 77 ± 3, -21 ± 3
- C=CC1=CC(=O)C=CC1([O-])O → [CH2-]C(O)C1=CC(=O)C=CC1=O: 153 ± 9, 52 ± 9
- O=NSCBr → S=NOCBr: 211 ± 2, 53 ± 2
- CC#COC1CCO1 → CC(=C=O)C1CCO1: 196 ± 1, -134 ± 1
- CCOC#CSC → CCOC(C)=C=S: 257 ± 9, -79 ± 2